Calculated start, saddle point and product (gas phase, no zero-point energy; from a machine-learned potential, ±0.8 kcal/mol)

C=CC(C)=C=NC(=C=O)CC → CCC1=C([O-])CC=C(C)C#[N+]1 (ring closure (ring of 7))

Reactant (Å):
C 0.345 -3.035 -1.441
C -0.891 -2.649 -1.111
C -1.310 -1.283 -0.766
C -2.781 -0.956 -0.756
C -0.415 -0.362 -0.466
N 0.437 0.504 -0.292
C 1.023 0.865 0.951
C 0.740 0.165 2.036
O 0.484 -0.477 2.972
C 1.957 2.039 0.966
C 1.255 3.340 0.597
H 0.560 -4.068 -1.667
H 1.164 -2.328 -1.491
H -1.687 -3.386 -1.089
H -2.953 0.079 -0.475
H -3.215 -1.121 -1.742
H -3.311 -1.594 -0.047
H 2.765 1.839 0.260
H 2.411 2.119 1.954
H 1.967 4.163 0.552
H 0.488 3.586 1.330
H 0.777 3.249 -0.378

Transition state (Å), 25.0 kcal/mol above it:
C 0.404 -2.102 -0.401
C -0.965 -1.970 -0.546
C -1.626 -0.848 -1.167
C -3.090 -0.784 -1.456
C -0.759 0.161 -1.048
N 0.303 0.681 -0.751
C 0.912 0.510 0.494
C 0.850 -0.713 1.114
O 1.020 -1.298 2.134
C 2.019 1.461 0.858
C 1.509 2.882 1.067
H 0.786 -2.970 0.114
H 1.055 -1.642 -1.133
H -1.619 -2.627 0.022
H -3.460 0.238 -1.402
H -3.311 -1.173 -2.450
H -3.639 -1.389 -0.736
H 2.773 1.455 0.066
H 2.500 1.095 1.765
H 2.336 3.559 1.284
H 0.804 2.922 1.896
H 1.003 3.243 0.172

Product (Å), at -6.1 kcal/mol:
C 0.434 -2.086 -0.112
C -1.039 -1.718 -0.209
C -1.501 -0.707 -0.974
C -2.928 -0.399 -1.275
C -0.386 0.014 -1.609
N 0.446 0.472 -0.831
C 1.262 0.309 0.158
C 1.321 -1.091 0.635
O 1.962 -1.393 1.622
C 1.926 1.442 0.871
C 1.040 2.676 0.967
H 0.554 -3.040 0.391
H 0.833 -2.183 -1.128
H -1.749 -2.382 0.265
H -3.186 0.611 -0.959
H -3.109 -0.464 -2.348
H -3.585 -1.100 -0.764
H 2.861 1.687 0.361
H 2.202 1.074 1.857
H 1.559 3.479 1.486
H 0.125 2.451 1.512
H 0.762 3.039 -0.021

Changing bonds at start, saddle and product (Å; atoms numbered as listed): C1–C8 4.74, 2.10, 1.53


SC1=NS1 → S=C=NS

Reactant (Å):
S 0.503 0.851 1.100
C 0.199 -0.147 -0.264
N 0.839 -0.705 -1.179
S -1.107 -0.920 -1.112
H -0.784 0.910 1.456

Transition state (Å), 24.4 kcal/mol above it:
S 0.418 0.958 0.832
C -0.070 -0.134 -0.537
N 0.913 -0.896 -0.474
S -1.366 -0.187 -1.575
H -0.245 0.249 1.756

Product (Å), at -26.6 kcal/mol:
S 1.006 0.701 0.932
C -0.700 -0.203 -0.906
N -0.178 -0.214 0.180
S -1.457 -0.296 -2.276
H 0.979 0.001 2.071

Bond lengths, start to saddle to product (Å; atoms in order): S1–C2 1.72, 1.82, 2.67; N3–S4 1.96, 2.63, 2.77; S1–N3 2.78, 2.32, 1.68